O=S(=O)(Cl)CC(F)F with 7 partners: lowest calculated barriers found (gas phase, no zero-point energy; reactants and products apart; closed-shell steps only)

| partner | products | barrier (kcal/mol) | reaction energy (kcal/mol) |
|---|---|---|---|
| ammonia | Cl.NS(=O)(=O)CC(F)F | 35.8 ± 0.6 | -7.7 ± 0.6 |
| hydrogen fluoride | O=S(O)(F)(Cl)CC(F)F | 37.0 ± 0.6 | 30.8 ± 0.6 |
| water | Cl.O=S(=O)(O)CC(F)F | 43.7 ± 0.6 | -7.2 ± 0.6 |
| trimethylamine | C[N+](C)(C)S(=O)([O-])=CC(F)F.Cl | 55.0 ± 0.8 | 12.6 ± 0.9 |
| imidazole | O=S(O)(Cl)(CC(F)F)n1ccnc1 | 61.3 ± 0.9 | 49.9 ± 0.9 |
| phosphine | Cl.O=S(=O)(P)CC(F)F | 64.0 ± 2.1 | -6.2 ± 0.6 |
| boron trifluoride | FCC(F)F.O=S(Cl)OB(F)F | 68.9 ± 0.8 | 17.0 ± 0.8 |